Isomers, calculated energies in kcal/mol (electronic energies, gas phase; best shapes found; ±0.6 kcal/mol)

CC(=N)C/C(O)=N/S  0
C=C(N)C/C(O)=N/S  2
CC(=[NH2+])C/C(O)=N/[S-]  24

---

C/C=C/C=C/[SiH3]  0
C/C=C\C=C\[SiH3]  1
C=C/C=C/C[SiH3]  2
C/C=C\C1C[SiH2]1  14
[SiH3]CC1C=CC1  15
C=CCC1C[SiH2]1  17

---

BS/C=N/CCOC  0
[BH3-][S+](C)C1=NCCO1  6
[BH3-][S+]=C=NCCOC  22
B/C(S)=N\CCOC  27

---

C[C@@H](OB/C(Cl)=C\CBr)[C@@H](Cl)Br  0
Cl/C(BOCCC(Cl)Br)=C/CBr  3
Cl[C@@H](Br)[C@H]1C[C@H](CBr)[C@]2(Cl)[BH2-][O+]12  34
Cl/C([BH2-][O+]1C[C@@H]1[C@@H](Cl)Br)=C/CBr  62